Computed reactant, transition state and product (gas phase, electronic energies; ±0.6 kcal/mol)

O=C[C@H]1[C@H]2P[C@@H]12 → O=C/C=C/C=P

11
reactant, positions in Å
O 0.40 -1.33 -1.84
C 0.82 -0.27 -1.45
C 0.37 0.36 -0.18
C -1.06 0.12 0.21
P -1.04 0.40 2.00
C 0.05 -0.58 0.94
H 1.56 0.29 -2.03
H 0.82 1.32 0.06
H -1.81 -0.32 -0.42
H -0.29 1.61 2.03
H 0.26 -1.64 0.94

11
transition state, 36.3 kcal/mol above the reactant
O 1.31 -1.63 -1.50
C 1.28 -0.43 -1.34
C 0.52 0.21 -0.27
C -1.59 -0.05 0.50
P -1.00 0.39 2.08
C -0.22 -0.57 0.66
H 1.86 0.25 -1.99
H 0.45 1.28 -0.24
H -2.05 0.41 -0.36
H -0.50 1.71 1.87
H 0.02 -1.61 0.85

11
product, -17.1 kcal/mol relative to the reactant
O 1.48 -2.14 -1.19
C 1.18 -1.07 -1.67
C 0.41 -0.04 -0.95
C -0.76 0.75 1.06
P -1.24 0.44 2.65
C -0.01 -0.23 0.32
H 1.48 -0.82 -2.70
H 0.19 0.88 -1.48
H -1.00 1.67 0.56
H -1.90 1.67 2.86
H 0.24 -1.17 0.80

Changing bonds at start, saddle and product (Å; atoms numbered as listed): C3–C4 1.50, 2.27, 2.46; P5–C6 1.81, 1.88, 2.72


CP1CCC(CN)C(=O)C1 → C=N.CP1CCC=C(O)C1

24
reactant, positions in Å
C 1.14 -0.68 -2.84
P 1.49 0.67 -1.64
C 1.92 -0.35 -0.15
C 0.71 -0.95 0.55
C -0.14 0.13 1.22
C -1.52 -0.42 1.62
N -2.36 0.45 2.42
C -0.34 1.34 0.32
O -0.55 2.44 0.79
C -0.27 1.08 -1.16
H 0.61 -0.27 -3.70
H 0.53 -1.48 -2.40
H 2.08 -1.11 -3.18
H 2.48 0.28 0.54
H 2.61 -1.13 -0.50
H 0.10 -1.51 -0.16
H 1.02 -1.67 1.31
H 0.35 0.49 2.12
H -2.07 -0.69 0.71
H -1.37 -1.35 2.16
H -2.45 1.35 1.98
H -1.93 0.62 3.31
H -0.61 1.96 -1.70
H -0.91 0.23 -1.40

24
transition state, 45.7 kcal/mol above the reactant
C 1.11 -0.64 -2.86
P 1.51 0.65 -1.61
C 2.07 -0.46 -0.23
C 0.92 -0.98 0.65
C 0.18 0.16 1.28
C -1.98 -0.38 1.65
N -2.55 0.73 2.08
C -0.30 1.17 0.48
O -0.96 2.18 0.96
C -0.23 1.00 -1.01
H 0.53 -0.19 -3.67
H 0.53 -1.47 -2.44
H 2.03 -1.03 -3.29
H 2.76 0.11 0.40
H 2.64 -1.27 -0.68
H 0.25 -1.58 0.02
H 1.31 -1.65 1.41
H 0.30 0.35 2.34
H -2.13 -0.66 0.62
H -1.67 -1.17 2.33
H -1.90 1.67 1.50
H -2.44 0.83 3.09
H -0.62 1.89 -1.50
H -0.86 0.14 -1.30

24
product, 26.4 kcal/mol relative to the reactant
C 1.35 -0.69 -3.03
P 1.64 0.72 -1.88
C 2.35 -0.22 -0.46
C 1.32 -1.01 0.35
C 0.28 -0.09 0.94
C -3.03 -0.23 2.55
N -2.41 0.76 3.05
C -0.33 0.84 0.18
O -1.25 1.73 0.65
C -0.11 0.98 -1.29
H 0.74 -0.34 -3.87
H 0.84 -1.52 -2.55
H 2.30 -1.03 -3.43
H 2.84 0.50 0.20
H 3.13 -0.87 -0.87
H 0.86 -1.77 -0.29
H 1.82 -1.55 1.15
H 0.07 -0.14 2.00
H -2.84 -0.49 1.51
H -3.74 -0.85 3.10
H -1.45 1.53 1.58
H -2.67 0.90 4.03
H -0.43 1.98 -1.58
H -0.75 0.27 -1.82

Changing bonds at start, saddle and product (Å; atoms numbered as listed): C5–C6 1.54, 2.26, 3.69; N7–H21 1.01, 1.28, 1.92; O9–H21 2.50, 1.20, 0.97


COP(OC)OCCF → C=COP(OC)OC.F (loss of hydrogen fluoride)

19
reactant, positions in Å
C -0.16 -1.88 -0.09
O 0.17 -0.50 -0.02
P -0.77 0.46 0.92
O 0.11 0.68 2.24
C 1.43 1.22 2.18
O -0.42 1.85 0.18
C -0.99 2.06 -1.11
C -0.11 -2.34 -1.52
F -1.12 -1.73 -2.24
H -1.17 -2.05 0.32
H 0.55 -2.46 0.50
H 1.91 0.99 3.13
H 1.38 2.30 2.05
H 2.00 0.78 1.36
H -0.87 3.11 -1.35
H -2.06 1.81 -1.10
H -0.49 1.44 -1.86
H -0.26 -3.42 -1.57
H 0.84 -2.07 -1.97

19
transition state, 66.4 kcal/mol above the reactant
C 0.05 -1.72 -0.18
O 0.20 -0.33 -0.29
P -0.77 0.58 0.70
O 0.03 0.54 2.08
C 1.41 0.91 2.17
O -0.25 2.01 0.15
C -0.78 2.46 -1.09
C 0.00 -2.46 -1.36
F -1.89 -2.71 -1.29
H -1.21 -2.11 -0.34
H 0.46 -2.17 0.72
H 1.76 0.55 3.13
H 1.50 1.99 2.12
H 1.98 0.46 1.37
H -0.57 3.52 -1.16
H -1.85 2.29 -1.15
H -0.29 1.94 -1.92
H 0.19 -3.52 -1.33
H -0.02 -1.97 -2.32

19
product, 4.5 kcal/mol relative to the reactant
C -0.15 -1.84 -0.05
O 0.23 -0.54 0.08
P -0.50 0.39 1.27
O 0.71 0.64 2.26
C 1.95 1.21 1.84
O -0.45 1.78 0.45
C -1.38 1.92 -0.63
C 0.36 -2.62 -1.01
F -1.78 -1.01 -2.55
H -1.21 -1.55 -2.05
H -0.90 -2.19 0.65
H 2.65 1.07 2.65
H 1.82 2.27 1.63
H 2.32 0.71 0.94
H -1.36 2.97 -0.92
H -2.39 1.65 -0.31
H -1.09 1.30 -1.47
H 0.04 -3.65 -1.08
H 1.12 -2.26 -1.68

Bond lengths, start to saddle to product (Å; atoms in order): C1–H10 1.09, 1.32, 2.28; C8–F9 1.39, 1.91, 3.09; F9–H10 2.58, 1.32, 0.93